[1,3] hydrogen shift, calculated (gas phase, electronic energies; closed-shell steps only; from a machine-learned potential)

barrier, reaction energy in eV
- CC1(C)C(N)=NNC1[SiH2]O → CC1(C)C(=N)NNC1[SiH2]O: 2.54 ± 0.03, 0.24 ± 0.03
- BN/C(=C\C)C(C)=C=CO → BNC(=C\C)/C(C)=C/C=O: 2.74 ± 0.03, -1.07 ± 0.03
- COC(=O)CC(=S)Cl → COC(=O)/C=C(\S)Cl: 2.46 ± 0.02, -0.02 ± 0.02
- N#C[C@H](CN)[C@H](S)C=O → N#CC(CN)/C(S)=C\O: 3.13 ± 0.03, 0.30 ± 0.03
- C=CCC/N=C/C(C)N → C=CCC/N=[C-]/C(C)[NH3+]: 2.84 ± 0.03, 2.81 ± 0.03
- C[C@]1(F)C[C@@H](S)C=C1N → C[C@]1(F)C[C@@H]([S-])CC1=[NH2+]: 2.03 ± 0.03, 1.54 ± 0.03
- CC([SiH2]O)C(N)(N)C(=O)F → C[C-]([SiH2]O)C(N)([NH3+])C(=O)F: 2.87 ± 0.03, 2.17 ± 0.03
- O=C1NCC1(O)N=S → O=C1NCC1([O-])[NH+]=S: 1.96 ± 0.09, 1.29 ± 0.09
- CNC(=C=CBr)N(C)N → C/N=C(/C=C/Br)N(C)N: 1.94 ± 0.03, -0.51 ± 0.03
- C=C(O)/N=C(/C)N → C=C([O-])NC(C)=[NH2+]: 1.59 ± 0.02, 0.34 ± 0.02